Isomers, calculated energies in kcal/mol (gas phase, electronic energies; best shapes found; ±0.5 kcal/mol)

| isomer | energy |
|---|---|
| O=C1OCC1C1=CCC1 | 0.0 |
| C=CC(=C)C(=C=O)CO | 6.1 |
| O=C/C(CO)=C1\C=CC1 | 10.5 |
| O=C=C(CO)C1=CCC1 | 12.8 |
| O=C/C(CO)=C1/[C@H]2C[C@@H]12 | 34.0 |

---

| isomer | energy |
|---|---|
| CC1=C=C[C@@H](C)[Si@H](F)O1 | 0.0 |
| CC1=C=C[C@@H](C)[Si@@H](F)O1 | 0.0 |
| CC=C=C=C(C)O[SiH2]F | 11.5 |
| CC(=O)C#CC(C)[SiH2]F | 20.2 |
| C=C(O)C#CC(C)[SiH2]F | 30.4 |